N#Cc1ccncc1 with 11 partners: lowest calculated barriers found (electronic energies, gas phase; relative to separate molecules; closed-shell steps only; ±3 kJ/mol)

| partner | products | barrier (kJ/mol) | reaction energy (kJ/mol) |
|---|---|---|---|
| vinyl alcohol | N=C(CC=O)c1ccncc1 | 99 | -66 |
| hydrogen sulfide | N=C(S)c1ccncc1 | 207 | -30 |
| 2-methoxybutadiene | C=C[C@]1(OC)C[C@H]2C=C(C#N)[C@@H]1C=N2 | 132 | -2 |
| hydrogen cyanide | N#CC1=C[C@@H]2N=C[C@H]1C=N2 | 162 | 60 |
| hydrogen chloride | N=C(Cl)c1ccncc1 | 158 | -23 |
| nitrone | CN1CN=C(c2ccncc2)O1 | 51 | -108 |
| 1,3-butadiene | C=C[C@H]1C[C@H]2C=N[C@@H]1C=C2C#N | 118 | -20 |
| cyclopentadiene | N#CC1=C[C@H]2N=C[C@@H]1[C@@H]1CC=C[C@@H]12 | 108 | -25 |
| dimethylborane | CB(C)/N=C\c1ccncc1 | 44 | -166 |
| hydroxylamine | N=C(NO)c1ccncc1 | 208 | -56 |
| formonitrile oxide | c1cc(-c2ncno2)ccn1 | 60 | -233 |